Easiest reactions found, calculated (gas phase, no zero-point energy; products in contact; from a machine-learned potential, ±2 kJ/mol)

C=CCC(N)/C=C\[O-]
- C=C[CH2-].N/C=C\C=O: Ea = 133 kJ/mol; ΔE = 81 kJ/mol  (dissociation)
- [CH2-]/C=C\C(N)/C=C\O: Ea = 220 kJ/mol; ΔE = 94 kJ/mol

* * *

O=C(F)/C(Br)=C\O
- O=C/C(Br)=C(\O)F: Ea = 42 kJ/mol; ΔE = 39 kJ/mol  ([1,5] hydrogen shift)